Calculated reaction path (gas phase, electronic energies; ±2 kJ/mol)

CCN1CB(C)C1 → C=BCN(C)CC

Start (Å)
C -0.65 -2.21 -1.66
C -1.13 -1.38 -0.48
N -0.57 -0.05 -0.51
C -0.96 0.84 0.61
B 0.55 1.32 0.66
C 1.35 2.47 1.32
C 0.88 0.06 -0.24
H -0.95 -1.75 -2.59
H -1.05 -3.22 -1.61
H 0.44 -2.29 -1.65
H -0.86 -1.89 0.47
H -2.22 -1.29 -0.50
H -1.21 0.28 1.52
H -1.79 1.52 0.39
H 2.22 2.77 0.74
H 0.75 3.35 1.55
H 1.73 2.08 2.27
H 1.24 -0.77 0.40
H 1.53 0.11 -1.12

Saddle point (Å), 246 kJ/mol above the start
C -0.59 -2.37 -1.14
C -0.88 -0.88 -1.14
N -0.62 -0.29 0.16
C -0.95 1.16 0.27
B 0.39 1.39 1.07
C 1.25 2.27 1.83
C 0.79 -0.23 0.54
H 0.46 -2.56 -0.90
H -1.20 -2.88 -0.40
H -0.79 -2.80 -2.12
H -1.94 -0.71 -1.37
H -0.29 -0.38 -1.92
H -1.91 1.33 0.76
H -0.97 1.65 -0.71
H 1.02 3.31 2.03
H 2.22 1.94 2.18
H 1.48 1.20 0.45
H 1.47 -0.46 -0.29
H 1.07 -0.85 1.40

Product (Å), 88 kJ/mol from the start
C -0.89 -2.44 -0.81
C -0.87 -0.93 -0.98
N -0.17 -0.24 0.10
C -0.38 1.20 -0.02
B 0.19 2.05 1.12
C 0.70 2.88 2.11
C 1.25 -0.55 0.10
H 0.09 -2.88 -0.93
H -1.26 -2.70 0.19
H -1.55 -2.89 -1.55
H -1.90 -0.56 -0.98
H -0.43 -0.67 -1.95
H -1.46 1.40 -0.05
H 0.01 1.60 -0.97
H 0.16 3.08 3.03
H 1.66 3.36 2.02
H 1.74 -0.01 0.90
H 1.72 -0.27 -0.86
H 1.40 -1.61 0.26

Bond lengths, start to saddle to product (Å; atoms in order): B5–C7 1.58, 1.75, 2.99; C6–H17 1.10, 1.76, 3.29; C7–H17 3.33, 1.59, 1.09